Computed reactions and their energies (gas phase, no zero-point energy; products apart; closed-shell steps only)

Reactions of O=CCCCCON=O
1. N=O.O=CCCCC=O; reaction energy +44 ± 9 kJ/mol
2. O=CC(CCCO)N=O; reaction energy -7 ± 3 kJ/mol
3. C=CCCC=O.O=NO; reaction energy +67 ± 3 kJ/mol
4. C=O.O=CCCCN=O; reaction energy +62 ± 3 kJ/mol  (loss of formaldehyde)
5. O=NOCCC/C=C\O; reaction energy +20 ± 3 kJ/mol  ([1,3] hydrogen shift)
6. N=O.O=CC1CCCO1; reaction energy +59 ± 9 kJ/mol